Computed reactions, easiest found (electronic energies, gas phase; products apart)

reactant: C[C@@H]1O[C@@]1(C)C=C=O
product: CC1=CC(=O)OC1C
barrier: 26.9 ± 0.3 kcal/mol
reaction energy: -47.3 ± 0.3 kcal/mol

reactant: C[C@@H]1O[C@@]1(C)C=C=O
product: CC(=O)/C(C)=C\C=O
barrier: 33.3 ± 0.3 kcal/mol
reaction energy: -22.8 ± 0.3 kcal/mol

reactant: C[C@@H]1O[C@@]1(C)C=C=O
product: CC1=CC(=O)C(C)O1
barrier: 48.5 ± 0.4 kcal/mol
reaction energy: -37.8 ± 0.3 kcal/mol

reactant: C[C@@H]1O[C@@]1(C)C=C=O
product: C=C(C=C=O)C(C)O
barrier: 51.9 ± 0.4 kcal/mol
reaction energy: -10.5 ± 0.3 kcal/mol

reactant: C[C@@H]1O[C@@]1(C)C=C=O
product: C=CC(C)(O)C=C=O
barrier: 63.6 ± 0.4 kcal/mol
reaction energy: -7.6 ± 0.3 kcal/mol

reactant: NC1=CCCC1C=O
product: N=C1[C@H]2CC[C@@H]1[C@H]2O
barrier: 48.4 ± 0.6 kcal/mol
reaction energy: 23.0 ± 0.6 kcal/mol

reactant: NC1=CCCC1C=O
product: C=O.NC1=CCC=C1
barrier: 57.1 ± 0.7 kcal/mol
reaction energy: 28.2 ± 0.6 kcal/mol

reactant: NC1=CCCC1C=O
product: N=C=CCC/C=C\O
barrier: 64.3 ± 0.6 kcal/mol
reaction energy: 31.8 ± 0.6 kcal/mol

reactant: NC1=CCCC1C=O
product: N=C1CCCC1C=O
barrier: 74.0 ± 0.6 kcal/mol
reaction energy: -2.3 ± 0.6 kcal/mol

reactant: NC1=CCCC1C=O
product: O=CC1CCC=[C-][NH2+]1
barrier: 92.3 ± 2.1 kcal/mol
reaction energy: 65.8 ± 0.6 kcal/mol

reactant: NC1=CCCC1C=O
product: [NH2+]=C=CCC/C=C\[O-]
barrier: 92.7 ± 2.1 kcal/mol
reaction energy: 86.0 ± 2.1 kcal/mol